Ring opening, calculated barrier and reaction energy (electronic energies, gas phase; closed-shell steps only)

barrier, reaction energy in kcal/mol
- N#CC1=C=C[C]O1 → N#CC#CC=C=O: 26.5 ± 2.2, -72.3 ± 2.1
- CC1CC(P)=C1Br → C=C(P)/C(Br)=C/C: 34.2 ± 0.5, -3.8 ± 0.5
- CCC1=CSC(CO)S1 → CCC(=C/[S-])/[S+]=C\CO: 49.5 ± 0.6, 49.1 ± 0.7
- CC1(C)C(=O)C1(O)NNO → CC(C)=C([O-])/C(O)=[NH+]/NO: 10.2 ± 0.7, -8.7 ± 0.7
- CCN1OS1 → CCN=S=O: 20.0 ± 2.0, -59.0 ± 0.3
- NC12C=C1OPO2 → [NH2+]=C1C=C1OP[O-]: 1.4 ± 0.5, -27.3 ± 0.5
- OC1=C(F)C(OS)CN1 → C=[NH+][C-](O)/C(F)=C/OS: 73.6 ± 2.1, 43.4 ± 0.7
- CC1=N[C@@](C)(O)[C@@H]1CO → CC(=C\CO)/N=C(\C)O: 25.8 ± 0.6, -11.3 ± 0.6
- COC1=NC1N → CO[C]/N=C/N: 24.7 ± 0.4, 6.7 ± 0.4
- CC1=C(Br)C(Cl)P1C → C/P=C(C)\C(Br)=C\Cl: 31.8 ± 0.6, 10.7 ± 0.6
- C=NC1=C(C)N(C)C1 → C=NC(=C)/C(C)=N/C: 31.0 ± 0.6, -11.9 ± 0.6
- C[C@@]1(Cl)N=N[C@H]1Cl → C/C(Cl)=N\N=C\Cl: 31.0 ± 0.5, -13.2 ± 0.5
- CC1(/C=N\O)C=C(CO)C1 → C=C(/C=C(C)/C=N\O)CO: 39.5 ± 0.7, -8.0 ± 0.7